Computed activation energies (electronic energies, gas phase; closed-shell steps only; machine-learned potential, ±0.5 kcal/mol)

CCC(=O)/N=C/C=O
→ C/C=C([O-])/[NH+]=C/C=O: Ea = 60 kcal/mol  ([1,3] hydrogen shift)
→ [C-]#[O+].[CH]NC(=O)CC: Ea = 63 kcal/mol  (loss of carbon monoxide)
→ CC1O/C1=N/CC=O: Ea = 70 kcal/mol
→ CCC(=O)N=C=CO: Ea = 73 kcal/mol  ([1,3] hydrogen shift)

---

CC(=O)N/C=C/P
→ C/C(O)=N\C=C\P: Ea = 44 kcal/mol  ([1,3] hydrogen shift)
→ CC(=O)NCC=P: Ea = 67 kcal/mol  ([1,3] hydrogen shift)
→ C=C=O.N=CCP: Ea = 68 kcal/mol  (loss of ketene)
→ C=C(O)N/C=C/P: Ea = 68 kcal/mol  ([1,3] hydrogen shift)
→ CC(=O)/N=C/CP: Ea = 71 kcal/mol  ([1,3] hydrogen shift)
→ CC(=O)/N=C\CP: Ea = 79 kcal/mol
→ C.O=C=N/C=C/P: Ea = 85 kcal/mol  (loss of methane)
→ C[C@@H]1N=C[C@H](P)O1: Ea = 90 kcal/mol